Isomers, calculated energies in kcal/mol (gas phase, no zero-point energy; best shapes found; machine-learned potential, ±0.6 kcal/mol)

C=C1CNC(C)(C)C1=C < C=C=C(C)CN=C(C)C < C=CC1(C)CN1C(=C)C < C=NC(C)(C)CC#CC < C=C=C(C)CNC(=C)C < C#CC1(C)CN1C(C)C
0.0, 22.4, 23.8, 24.4, 25.3, 39.0

C=CC(/C=C(\O)CC)=N\O < C=C/C(=C/C(=O)CC)NO < C/C=C(/C=C(\O)CC)N=O
0.0, 6.7, 19.1

CCOC1(F)NS1 < CCONC(F)=S < CCO/N=C(\F)S
0.0, 11.8, 16.5

C/C=N\CC=C=N < N[C]C1CC=NC1 < C/C=N\CC#CN < CCN1CC1=C=N < C/C=[NH+]\CC#C[NH-]
0.0, 7.3, 12.8, 27.7, 46.4

C=CC(F)C(=S)OC < C=C(OC)C(F)C=S < CO/C(=C\F)CC=S < CO[C@@]12C[C@@H](S1)[C@H]2F
0.0, 12.1, 15.5, 28.0

CSCC(C)(/N=C/S)NC=O < CSCC1(NC=O)CN1CS < CSCC1(NC=O)C[NH+]1C[S-]
0.0, 19.6, 37.3